Calculated reaction energies (gas phase, electronic energies; reactants and products apart; ±0.6 kcal/mol)

**CNC.O=C(Cl)CC1CO1**
1. CN(C)[C@@](O)(Cl)C[C@H]1CO1; reaction energy -13.8 kcal/mol
2. CN(C)C(CO)CC(=O)Cl; reaction energy -31.0 kcal/mol
3. CN(C)Cl.O=CCC1CO1; reaction energy 32.2 kcal/mol

**CC1NC1(Br)Br**
1. Br.CC1N=C1Br; reaction energy 22.6 kcal/mol
2. CC(Br)C(=N)Br; reaction energy -24.2 kcal/mol

**C=C(O)C(Cl)/C(C)=C\C**
1. C=C[C@@]1(C)[C@H](Cl)[C@]1(C)O; reaction energy 11.8 kcal/mol
2. C=C[C@@]1(C)[C@@H](Cl)[C@]1(C)O; reaction energy 13.4 kcal/mol
3. C=C=O.CC/C(C)=C\Cl; reaction energy 15.6 kcal/mol
4. C/C=C(/C)C(Cl)C(C)=O; reaction energy -10.0 kcal/mol
5. C=C[C@@]1(C)C[C@H](O)[C@H]1Cl; reaction energy 5.8 kcal/mol
6. C[C@@H]1C[C@]2(O)[C@@H](Cl)[C@]12C; reaction energy 15.3 kcal/mol
7. C=C1[C@@H](C)C[C@@H](O)[C@H]1Cl; reaction energy -13.5 kcal/mol